Lowest calculated barriers found (gas phase, no zero-point energy; relative to the pair in contact; machine-learned potential, ±0.8 kcal/mol)

product, reaction energy, barrier (kcal/mol)

Reactions of C=[N+]([O-])[O-].COCCC=C=O
COCC/C=C(\[O-])C[N+](=O)[O-]	-22	4